Easiest reactions found, calculated (gas phase, electronic energies; relative to separate molecules; from a machine-learned potential, ±0.8 kcal/mol)

reaction, barrier, reaction energy (kcal/mol)
C/C(=C/Br)NN.CC(C)=C(F)S >> C[C@@H](NN)[C@H](Br)C(C)(C)C(F)=S  28.6  -23.5
C/C(=C/Br)NN.CC(C)=C(F)S >> C/C(=N\N)[C@@H](Br)C(C)(C)[C@@H](F)S  32.2  -31.9
C/C(=C/Br)NN.CC(C)=C(F)S >> C/C(=N\N)[C@@H](Br)[C@](F)(S)C(C)C  36.0  -35.1